Loss of bromide: 4 computed examples (gas phase, no zero-point energy; relative to separate molecules; products in contact; closed-shell steps only; from a machine-learned potential, ±0.7 kcal/mol)

barrier, reaction energy in kcal/mol
C[C@@H](N)[C@H](Br)CCO | CC(C=[NH2+])CCO.[Br-] | 47.3 | 0.9
NC1=C(CO)N1.O[C@@H]1N[C@@H]1Br | NC1=C(CO)[NH2+]1.OC1C=N1.[Br-] | 5.2 | -16.6
C[C@@]1(Br)CO[C@@H]1N | CC(C=[NH2+])C=O.[Br-] | 62.0 | -1.0
C=C(C#CBr)C(C)SC(N)N | C#CC(=C)C(C)SC(N)=[NH2+].[Br-] | 47.0 | -24.3